Lowest calculated barriers found (gas phase, electronic energies; reactants and products apart; closed-shell steps only)

C[C@H](N)C[C@@H](O)F
- CC(N)CC=O.F: activation energy 1.89 ± 0.02 eV   ΔE = 0.50 ± 0.02 eV  (loss of hydrogen fluoride)
- CC(N)/C=C\O.F: activation energy 2.16 ± 0.02 eV   ΔE = 0.64 ± 0.02 eV  (loss of hydrogen fluoride)
- CC(N)/C=C/O.F: activation energy 2.52 ± 0.02 eV   ΔE = 0.87 ± 0.02 eV  (loss of hydrogen fluoride)
- C/C=C\C(O)F.N: activation energy 2.95 ± 0.02 eV   ΔE = 0.80 ± 0.02 eV  (loss of ammonia)
- C=CCC(O)F.N: activation energy 3.28 ± 0.02 eV   ΔE = 0.69 ± 0.02 eV  (loss of ammonia)
- CC(N)/C=C\F.O: activation energy 3.35 ± 0.02 eV   ΔE = 0.99 ± 0.02 eV  (loss of water)
- C.N=CCC(O)F: activation energy 3.76 ± 0.09 eV   ΔE = 0.73 ± 0.02 eV  (loss of methane)
- CC(C)N.O=CF: activation energy 3.87 ± 0.02 eV   ΔE = 0.37 ± 0.02 eV

CN1NC1(C)C.O=C(Cl)/N=N\Br
- CN1N(C(O)(Cl)/N=N\Br)C1(C)C: activation energy 1.16 ± 0.04 eV   ΔE = -0.48 ± 0.04 eV  (addition)
- CC1(C)NN1CN(Br)/N=C(\O)Cl: activation energy 2.61 ± 0.04 eV   ΔE = -0.41 ± 0.04 eV  (addition)

O[C@]12CC[C@H](OC1)S2
- OC1(S)CC=COC1: activation energy 1.98 ± 0.03 eV   ΔE = 0.29 ± 0.02 eV
- OC1=COC(S)CC1: activation energy 2.38 ± 0.03 eV   ΔE = 0.36 ± 0.02 eV
- O=C1CCC(S)OC1: activation energy 2.42 ± 0.02 eV   ΔE = -0.04 ± 0.03 eV
- OC1=CCC(S)OC1: activation energy 2.44 ± 0.02 eV   ΔE = 0.37 ± 0.02 eV
- OCC1(O)CC=CS1: activation energy 2.63 ± 0.03 eV   ΔE = 0.01 ± 0.03 eV
- CCC1OCC(=O)S1: activation energy 3.57 ± 0.03 eV   ΔE = -0.37 ± 0.03 eV
- COC1CCC(=O)S1: activation energy 3.64 ± 0.02 eV   ΔE = -0.41 ± 0.03 eV

C=NC(CC)=C(CC)CC
- CCC1=NCC1(CC)CC: activation energy 1.65 ± 0.03 eV   ΔE = -0.10 ± 0.03 eV  (ring closure (ring of 4))
- CCC1=NCCCC1CC: activation energy 4.43 ± 0.03 eV   ΔE = -0.94 ± 0.03 eV

CC#C[SiH](C)CN
- CC#C[Si](C)(C)N: activation energy 3.21 ± 0.02 eV   ΔE = -1.58 ± 0.02 eV
- C/C=C1/NC[SiH]1C: activation energy 3.28 ± 0.02 eV   ΔE = 0.11 ± 0.02 eV
- C#CC.C[SiH]1CN1: activation energy 3.36 ± 0.02 eV   ΔE = 1.74 ± 0.02 eV
- CC1=C[SiH](C)CN1: activation energy 3.64 ± 0.09 eV   ΔE = -1.00 ± 0.02 eV
- C=C=[C-][SiH](C)[NH2+]C: activation energy 3.75 ± 0.02 eV   ΔE = 1.48 ± 0.02 eV
- C=C=C=[SiH]C.CN: activation energy 3.82 ± 0.02 eV   ΔE = 2.48 ± 0.02 eV  (loss of methylamine)

C=C(O)C(CC)OCN
- CC[C@H]1OCN[C@]1(C)O: activation energy 2.69 ± 0.03 eV   ΔE = -0.63 ± 0.03 eV
- C=C(O)C(O)CC.C=N: activation energy 2.69 ± 0.03 eV   ΔE = 0.78 ± 0.03 eV
- CCC(OCN)C(C)=O: activation energy 2.72 ± 0.03 eV   ΔE = -0.44 ± 0.03 eV  ([1,3] hydrogen shift)
- C=C=O.CCCOCN: activation energy 4.40 ± 0.03 eV   ΔE = 0.80 ± 0.03 eV  (loss of ketene)

C[C@]1(O)CNC=C[C@]1(F)N=O
- CC(=O)CN/C=C\C(F)=N\O: activation energy 1.31 ± 0.03 eV   ΔE = -0.52 ± 0.03 eV
- C[C@]12CNC=C[C@@]1(N=O)O2.F: activation energy 1.63 ± 0.09 eV   ΔE = 1.08 ± 0.03 eV  (loss of hydrogen fluoride)
- CC1=CNC=CC1(F)N=O.O: activation energy 3.08 ± 0.03 eV   ΔE = 0.21 ± 0.03 eV  (loss of water)
- C[C@@]12CNC[C@@H](O1)[C@]2(F)N=O: activation energy 3.98 ± 0.03 eV   ΔE = 1.06 ± 0.03 eV
- CN/C=C\C(F)(N=O)C(C)=O: activation energy 4.29 ± 0.03 eV   ΔE = 0.59 ± 0.03 eV

ClC1=CSC1.NC(N)=C1CC1
- N=C(N)C1([C@H]2SC[C@@H]2Cl)CC1: activation energy 0.91 ± 0.03 eV   ΔE = -2.20 ± 0.03 eV  (addition)
- NC(N)(C1CC1)C1SC=C1Cl: activation energy 1.07 ± 0.04 eV   ΔE = -1.38 ± 0.03 eV  (addition)
- N=C(N)C1(C2(Cl)CSC2)CC1: activation energy 1.17 ± 0.03 eV   ΔE = -2.03 ± 0.03 eV  (addition)

BCC1=CN1C.C=C(O)Br
- C[NH+]1C(CC(=O)Br)C12[BH2-]C2: activation energy -0.24 ± 0.03 eV   ΔE = -2.51 ± 0.03 eV
- CC1(O)[BH-](Br)CC2=C[N+]21C: activation energy -0.01 ± 0.03 eV   ΔE = -3.28 ± 0.03 eV
- BC[C@H]1[C@H](CC(=O)Br)N1C: activation energy 0.49 ± 0.03 eV   ΔE = -3.47 ± 0.03 eV  (addition)

CC(F)[SiH2]N.FC1CON1
- C[C@H](F)NO[Si@H](N)[C@H](C)F: activation energy 2.28 ± 0.03 eV   ΔE = -3.20 ± 0.03 eV

CC1N=CN1C.NC1=CC(=S)C1
- CC1=N[C@H]([C@@H]2C(=S)C[C@H]2N)N1C: activation energy 1.79 ± 0.04 eV   ΔE = -0.87 ± 0.04 eV  (addition)

N[C@]1(F)C=C[C@H](F)O1
- F.N=C1C=CC(F)O1: activation energy 1.46 ± 0.02 eV   ΔE = 0.33 ± 0.02 eV  (loss of hydrogen fluoride)
- NC1=C[C@@H](F)[C@H](F)O1: activation energy 1.87 ± 0.03 eV   ΔE = 0.13 ± 0.02 eV  ([1,3] shift of a group)
- F.Nc1ccc(F)o1: activation energy 1.90 ± 0.03 eV   ΔE = 0.61 ± 0.02 eV  (loss of hydrogen fluoride)
- NC(=O)C(F)/C=C/F: activation energy 2.07 ± 0.03 eV   ΔE = 0.02 ± 0.02 eV
- N=C(F)/C=C\C(O)F: activation energy 2.20 ± 0.02 eV   ΔE = 0.34 ± 0.02 eV
- C=CC(F)OC(=N)F: activation energy 4.02 ± 0.03 eV   ΔE = 0.57 ± 0.02 eV